Lowest calculated barriers found (gas phase, electronic energies; relative to separate molecules; products apart, ions in contact; from a machine-learned potential)

From C=CSC.O=CO

| product | reaction energy (kJ/mol) | barrier (kJ/mol) | kind |
|---|---|---|---|
| CSC(C)OC=O | -64 ± 2 | 120 ± 2 | addition |
| CSCCOC=O | -57 ± 2 | 164 ± 2 | addition |
| CS[C@@H]1C[C@H](O)O1 | 25 ± 2 | 211 ± 2 | [2+2] cycloaddition |
| CSC(O)CC=O | -20 ± 2 | 229 ± 2 |  |
| CSC(C=O)CO | -5 ± 2 | 260 ± 2 |  |
| C=CSC.O.[C-]#[O+] | 38 ± 2 | 297 ± 2 | loss of water |


From C=CCC#N.O=CO

| product | reaction energy (kJ/mol) | barrier (kJ/mol) | kind |
|---|---|---|---|
| C=CCC(=N)OC=O | -1 ± 2 | 97 ± 2 | addition |
| CC(CC#N)OC=O | -78 ± 2 | 147 ± 2 | addition |
| N#CCCCOC=O | -69 ± 2 | 162 ± 2 | addition |
| N#C/C=C/CC(O)O | -18 ± 2 | 162 ± 2 | addition |
| N#C/C=C\CC(O)O | -19 ± 2 | 165 ± 2 | addition |
| C=CC/C(O)=N/C=O | -31 ± 2 | 248 ± 2 |  |
| N#C/C=C/COCO | 45 ± 2 | 248 ± 2 | addition |
| N#CCC(C=O)CO | -17 ± 2 | 264 ± 3 |  |
| N#CC/C=C\C(O)O | 3 ± 2 | 329 ± 2 | addition |


From C#[N+][O-].C=C

| product | reaction energy (kJ/mol) | barrier (kJ/mol) | kind |
|---|---|---|---|
| C1=NOCC1 | -191 ± 1 | 49 ± 2 | [3+2] cycloaddition |
| CCC#[N+][O-] | -129 ± 1 | 264 ± 2 | addition |


From C#[N+][O-].C=CC(F)(F)F

| product | reaction energy (kJ/mol) | barrier (kJ/mol) | kind |
|---|---|---|---|
| FC(F)(F)C1C=NOC1 | -186 ± 3 | 50 ± 3 | [3+2] cycloaddition |
| [CH]N1CC(C(F)(F)F)O1 | 77 ± 3 | 257 ± 3 | [2+2] cycloaddition |
| [O-][N+]#CCCC(F)(F)F | -126 ± 3 | 289 ± 3 | addition |


From C#[N+][O-].C=CC(=O)O

| product | reaction energy (kJ/mol) | barrier (kJ/mol) | kind |
|---|---|---|---|
| O=C(O)C1C=NOC1 | -176 ± 2 | 47 ± 2 | [3+2] cycloaddition |
| C=CC(=O)O/C=N\O | -99 ± 2 | 147 ± 2 | addition |
| C=CC(=O)O/C=[NH+]/[O-] | -27 ± 2 | 166 ± 2 | addition |
| C=CC(=O)O/N=C\O | -115 ± 2 | 177 ± 2 |  |
| O=C(O)CCC#[N+][O-] | -116 ± 2 | 279 ± 3 | addition |


From C#[N+][O-].C=CC(F)F

| product | reaction energy (kJ/mol) | barrier (kJ/mol) | kind |
|---|---|---|---|
| FC(F)C1CC=NO1 | -196 ± 2 | 46 ± 3 | [3+2] cycloaddition |
| FC(F)C1C=NOC1 | -189 ± 2 | 50 ± 2 | [3+2] cycloaddition |


From C#[N+][O-].C=Cc1ccc(C)cc1

| product | reaction energy (kJ/mol) | barrier (kJ/mol) | kind |
|---|---|---|---|
| Cc1ccc(C2CC=NO2)cc1 | -185 ± 4 | 47 ± 4 | [3+2] cycloaddition |
| Cc1ccc(C2C=NOC2)cc1 | -179 ± 4 | 54 ± 4 | [3+2] cycloaddition |
| C=CC1=CC=C(C)[C@@H]2ON=C[C@H]12 | -70 ± 4 | 70 ± 4 | [3+2] cycloaddition |


From C#[N+][O-].C=CCOC

| product | reaction energy (kJ/mol) | barrier (kJ/mol) | kind |
|---|---|---|---|
| COCC1CC=NO1 | -202 ± 2 | 47 ± 2 | [3+2] cycloaddition |
| COCC1C=NOC1 | -192 ± 2 | 48 ± 2 | [3+2] cycloaddition |
| C=CC(/C=N\O)OC | -144 ± 2 | 204 ± 2 | addition |
| C=CCOC/C=N\O | -144 ± 2 | 211 ± 2 | addition |


From C#[N+][O-].C=CP(C)C

| product | reaction energy (kJ/mol) | barrier (kJ/mol) | kind |
|---|---|---|---|
| CP(C)C1C=NOC1 | -190 ± 2 | 51 ± 2 | [3+2] cycloaddition |
| C#N.C=CP(C)(C)=O | -356 ± 2 | 167 ± 2 | substitution at oxygen |
| C=CP(C)C/C=N\O | -139 ± 2 | 173 ± 2 | addition |
| C=C[P-]C.CC=[N+]=O | 75 ± 9 | 306 ± 9 | substitution at carbon |


From C#CCC=C.C#[N+][O-]

| product | reaction energy (kJ/mol) | barrier (kJ/mol) | kind |
|---|---|---|---|
| C#CCC1C=NOC1 | -187 ± 2 | 54 ± 2 | [3+2] cycloaddition |
| C=CCc1ccno1 | -338 ± 2 | 59 ± 2 | [3+2] cycloaddition |
| C#CCC(=C)ON=C | -109 ± 2 | 192 ± 2 | addition |


From C=Cc1cccs1.c1ccoc1

| product | reaction energy (kJ/mol) | barrier (kJ/mol) | kind |
|---|---|---|---|
| C1=C[C@@H]2CC=C3SC=C[C@@H]3[C@@H]2O1 | -33 ± 4 | 150 ± 4 | [4+2] cycloaddition |
| C=CC1(c2ccco2)C=CCS1 | 2 ± 4 | 246 ± 4 | addition |
| C1=COC(CCc2cccs2)C=1 | 193 ± 4 | 400 ± 4 | addition |


From C=CN.c1ccoc1

| product | reaction energy (kJ/mol) | barrier (kJ/mol) | kind |
|---|---|---|---|
| N[C@@H]1C[C@H]2C=C[C@@H]1O2 | -39 ± 2 | 119 ± 2 | [4+2] cycloaddition |
| N=CCC1CC=CO1 | -40 ± 2 | 143 ± 2 | addition |
| N=CCC1C=COC1 | -33 ± 2 | 175 ± 2 | addition |